Calculated start, saddle point and product (electronic energies, gas phase; ±0.6 kcal/mol)

FC(F)(F)OC/N=C/S → FC(F)(F)OCNC=S ([1,3] hydrogen shift)

13
reactant, positions in Å
C 1.13 -0.90 -1.21
N 0.29 -1.39 -0.40
C -0.50 -0.54 0.41
S 2.14 -1.88 -2.24
O -0.22 0.86 0.16
C -0.77 1.71 1.03
F -0.29 1.57 2.26
F -0.52 2.94 0.62
F -2.10 1.56 1.12
H 1.31 0.17 -1.33
H -0.29 -0.76 1.46
H -1.55 -0.72 0.20
H 1.64 -3.05 -1.80

13
transition state, 31.5 kcal/mol above the reactant
C 1.36 -0.68 -1.40
N 0.51 -1.25 -0.61
C -0.39 -0.61 0.31
S 2.18 -1.88 -2.28
O -0.24 0.81 0.15
C -0.87 1.55 1.08
F -0.38 1.33 2.31
F -0.71 2.82 0.78
F -2.18 1.28 1.14
H 1.51 0.39 -1.47
H -0.14 -0.89 1.33
H -1.41 -0.89 0.08
H 1.01 -2.38 -1.17

13
product, -8.4 kcal/mol relative to the reactant
C 1.82 -1.13 -0.96
N 0.49 -1.20 -0.70
C -0.12 -0.49 0.35
S 2.56 -1.78 -2.25
O -0.49 0.83 -0.14
C -1.25 1.54 0.71
F -0.67 1.71 1.90
F -1.47 2.72 0.17
F -2.43 0.96 0.94
H 2.37 -0.60 -0.19
H 0.58 -0.37 1.17
H -1.02 -1.00 0.68
H -0.09 -1.61 -1.42

Bond lengths, start to saddle to product (Å; atoms in order): S4–H13 1.34, 1.69, 2.78; N2–H13 2.55, 1.36, 1.01